Isomers by computed energy, kcal/mol (gas phase, no zero-point energy; best shapes found; ±0.5 kcal/mol)

CC(=C=O)C(=O)F < O=C=CCC(=O)F < O=C(F)CC#CO < O=C(F)C1=C(O)C1 < O=C=C1CC1(O)F < O=C(O)C1=C(F)C1 < O=C1C/C1=C(\O)F
0, 7, 38, 45, 48, 50, 55

C#C[C@H]1C[C@@]1([SiH3])N=C=O < C=C=CCC(=[SiH2])N=C=O < O=C1C=C=CCC([SiH3])=N1 < C#C/C=C\C([SiH3])=N/C=O < O=C1N=C([SiH3])CC2C=C12
0, 9, 10, 11, 18

CSC(C)OC(C)=O < CC(=O)CSC(C)O < C=C(O)OC(C)SC
0, 11, 26

CC#CC(CSC)OC(C)=O < CSCC=C=C(C)OC(C)=O < C=C=C1O[C@H](C)O[C@H]1CSC < CSCC1=C=C(C)C(C)(O)O1
0, 1, 20, 39

O=CC[OH+]c1ccccc1 ≈ [OH+]=CCOc1ccccc1 < C=C[OH+]C1C=CC=CC1=O
0, 0, 25

C[C@H]1OCC[C@H]1[SiH2]O < [SiH3]OCC1CCCO1 < OC[C@H]1OCC[C@H]1[SiH3] < O/C=C\C([SiH3])CCO ≈ OC/C=C(/[SiH3])CCO
0, 21, 43, 52, 52

C=CCC=C=NC#N < C=CC1=CCN=C=N1 < C1=NCC2CC=C2N=1 < C1#[N+][C-]2C=CC2CN1
0, 13, 25, 28

CC(C)(C)CC=[OH+] < C[C+](C)CC(C)O < C[C+](C)C(C)CO < CCC(O)[C+](C)C ≈ CC[C+](C)CCO < CC(C)(C)/C=C\[OH2+]
0, 3, 6, 8, 8, 19

C=C1OCC(=O)CC1(C)OC < C=C(OC=C=O)C(C)(C)OC < C#COCC(=O)C(C)(C)OC < C=C1O[C@H]([C]O)C[C@]1(C)OC
0, 31, 44, 50

O=C[SiH2]Cl < O/C=[SiH]/Cl < [CH2-]/[O+]=[SiH]\Cl < ClC1O[SiH2]1
0, 24, 25, 28